Easiest reactions found, calculated (electronic energies, gas phase; products apart; closed-shell steps only; ±3 kJ/mol)

From C=C(ON)/C(C)=N/O[SiH3]

| product | barrier (kJ/mol) | reaction energy (kJ/mol) | kind |
|---|---|---|---|
| C/C(ON)=C(/C)N1O[SiH2]1 | 205 | 47 |  |
| C=C(ON)/C(C)=N/[SiH2]O | 243 | -240 |  |
| C=C(ON)/C(C)=[NH+]\[SiH2][O-] | 409 | -150 |  |

* * *

From C=C1CC=C/C1=N\C(O)CC

| product | barrier (kJ/mol) | reaction energy (kJ/mol) | kind |
|---|---|---|---|
| C=C1CC=CC1=N.CCC=O | 180 | 55 |  |
| C=C.C=C1CC=CC1/N=C\O | 267 | 130 | loss of ethylene |
| C=C1CC=C=C1/N=C\CC.O | 281 | 312 | loss of water |
| C=C1CC=C/C1=N\C=O.CC | 366 | 36 | loss of ethane |